Computed reactions, easiest found (gas phase, no zero-point energy; relative to separate molecules; products apart, ions in contact; closed-shell steps only; machine-learned potential, ±0.03 eV)

reaction, reaction energy, barrier (eV)
ClC1=CC1.[CH2-][S+](C)C>>C[S+](C)CC1=CC1.[Cl-],-1.96,0.50
O=C(Cl)c1nnco1.O=C=C1C=CC1>>O=C1O[C@@](Cl)(c2nnco2)[C@@H]2C=C1C2,0.14,0.82
O=C(Cl)c1nnco1.O=C=C1C=CC1>>O=C1O[C@@](Cl)(c2nnco2)[C@H]2C=C1C2,0.16,0.83
O=C(Cl)c1nnco1.O=C=C1C=CC1>>O=C1C2=C[C@@H](C2)O[C@@]1(Cl)c1nnco1,0.96,1.37
O=C(Cl)c1nnco1.O=C=C1C=CC1>>O=C(Cl)c1nnc(C(=O)C2=CCC2)o1,-1.45,2.18
C=C1CC(CN)P(C)O1>>C=PC(CN)CC(C)=O,0.94,2.37
C=C1CC(CN)P(C)O1>>C=PC(CN)CC(=C)O,1.47,2.75
C=C1CC(CN)P(C)O1>>CP1O[C@@]2(C)C[C@@H]1CN2,-0.48,3.03
C=C1CC(CN)P(C)O1>>C#CCC(CN)P(C)O,1.10,3.62
C=C1CC(CN)P(C)O1>>C=C(O)C/C(CN)=P/C,1.26,3.75
C=C1CC(CN)P(C)O1>>C=C=CC(CN)P(C)O,1.08,3.86
C=C1CC(CN)P(C)O1>>CP1O[C@@H]2CNC[C@@H]1C2,3.54,5.68
C[SiH2]C(O)/C(O)=C\F>>C[SiH2]O.OC=C=CF,0.03,2.44
C[SiH2]C(O)/C(O)=C\F>>C[SiH2]C(O)C(=O)CF,-0.57,2.56
C[SiH2]C(O)/C(O)=C\F>>C=[SiH2].O/C=C(\O)CF,1.85,2.56
C[SiH2]C(O)/C(O)=C\F>>C[SiH2][C@@H]1O[C@@]1(O)CF,0.14,2.82
C[SiH2]C(O)/C(O)=C\F>>C/[SiH]=C\C(O)=C/F.O,0.96,3.15
C[SiH2]C(O)/C(O)=C\F>>C[SiH2]C(O)=C=CF.O,0.94,3.60